Calculated reactions, lowest barriers found (gas phase, no zero-point energy; relative to separate molecules)

From C=C(C)/C=C/O.c1ccoc1
  CC1=C[C@@H](O)[C@H]2OC=C[C@H]2C1   barrier 1.25 ± 0.02 eV   ΔE -1.04 ± 0.02 eV  ([4+2] cycloaddition)
  CC1=C[C@@H](O)[C@@H]2C=CO[C@@H]2C1   barrier 1.28 ± 0.02 eV   ΔE -0.97 ± 0.02 eV  ([4+2] cycloaddition)
  C=C(C)[C@@H](C=O)[C@H]1CC=CO1   barrier 1.54 ± 0.02 eV   ΔE -0.42 ± 0.02 eV  (addition)

From O/C=C\c1ccc(Cl)cc1.c1ccoc1
  O[C@@H]1[C@H](c2ccc(Cl)cc2)[C@@H]2C=C[C@H]1O2   barrier 1.20 ± 0.05 eV   ΔE -0.29 ± 0.05 eV  ([4+2] cycloaddition)

From O=C(O)/C=C/O.c1ccoc1
  O=C(O)[C@@H]1[C@@H](O)[C@H]2C=C[C@@H]1O2   barrier 1.15 ± 0.02 eV   ΔE -0.25 ± 0.02 eV  ([4+2] cycloaddition)
  O=C[C@@H](C(=O)O)[C@@H]1C=COC1   barrier 1.45 ± 0.02 eV   ΔE -0.35 ± 0.02 eV  (addition)
  O=C(O)/C(=C/O)C1C=CCO1   barrier 2.44 ± 0.02 eV   ΔE -0.42 ± 0.02 eV  (addition)

From O/C=C\c1cccs1.c1ccoc1
  O=C[C@@H](c1cccs1)[C@@H]1C=COC1   barrier 1.43 ± 0.04 eV   ΔE -0.44 ± 0.04 eV  (addition)
  C1=CC(O/C=C\c2cccs2)CO1   barrier 2.14 ± 0.04 eV   ΔE 0.06 ± 0.04 eV  (addition)
  OC(/C=C1/CC=CS1)c1ccoc1   barrier 3.52 ± 0.04 eV   ΔE -0.02 ± 0.04 eV  (addition)

From C#CC/C=C\O.c1ccoc1
  C#CC[C@@H](C=O)[C@H]1C=COC1   barrier 1.55 ± 0.02 eV   ΔE -0.56 ± 0.02 eV  (addition)
  C#CC/C=C\OC1CC=CO1   barrier 2.28 ± 0.02 eV   ΔE -0.11 ± 0.02 eV  (addition)

From CS(=O)(=O)/C=C\O.c1ccoc1
  CS(=O)(O)=CC(O)c1ccco1   barrier 2.33 ± 0.04 eV   ΔE 1.10 ± 0.04 eV  (addition)
  O=S(=O)(/C=C\O)CC1C=CCO1   barrier 2.69 ± 0.04 eV   ΔE -0.12 ± 0.04 eV  (addition)
  CS(=O)(=C=CO)OC1C=COC1   barrier 3.19 ± 0.04 eV   ΔE 2.51 ± 0.04 eV  (addition)